Calculated relative energies of isomers, kcal/mol (gas phase, no zero-point energy; best shapes found; from a machine-learned potential, ±0.6 kcal/mol)

isomer,energy
C=C(C=N)CC=C=O,0
C=C1CC(=C=O)C1N,15
C=C1C[C@@]2(C=O)N[C@@H]12,22
C=C(C=N)CC#CO,31

isomer,energy
C=C1SS[C@@H](C)[C@@]1(F)CCl,0
CC(=S)C(F)(CCl)C(C)=S,14
C=C(S)C(F)(CCl)C(C)=S,18
C[C@@]1(S)CC(=S)[C@]1(F)CCl,18